Calculated reaction energies (electronic energies, gas phase; products apart; ±0.6 kcal/mol)

reactant: C1CC[NH:3]C[C:2](=[S:1])C1
product: C1CC[N:3]2C[C:2]2([SH:1])C1
bonds: broken N3–H4; formed S1–H4, C2–N3
reaction energy: +14.3 kcal/mol

reactant: C1CC(=[S:1])[CH2:4][NH:3][CH2:2]C1
product: C(CC([SH:1])=[CH2:4])C[CH:2]=[NH:3]
bonds: broken C2–H5, N3–C4; formed S1–H5
reaction energy: +9.9 kcal/mol

reactant: C1NC[CH2:4][CH2:3][CH2:2]C1=[S:1]
product: C(NC[CH:4]=[CH2:3])C([SH:1])=[CH2:2]
bonds: broken C2–C3, C4–H5; formed S1–H5
reaction energy: +21.5 kcal/mol

reactant: C1C[CH2:3]CNC[C:2]1=[S:1]
product: C1C[C@H:3]2CNC[C@@:2]12[SH:1]
bonds: broken C3–H4; formed S1–H4, C2–C3
reaction energy: +6.3 kcal/mol

reactant: S=C1CC[CH2:1][CH2:2][NH:3]C1
product: S=C(CC[CH:1]=[CH2:2])C[NH2:3]
bonds: broken C1–H4, C2–N3; formed N3–H4
reaction energy: +11.8 kcal/mol

reactant: S=C1CC[CH2:1][CH2:2][NH:3]C1
product: S=C(CC[CH3:1])C[N:3]=[CH2:2]
bonds: broken C1–C2, N3–H4; formed C1–H4
reaction energy: +14.4 kcal/mol

reactant: CO[C:1]1(Br)[O:2][C:3]1=O
product: CO[C:1](Br)=[O:2].[O+]#[C-:3]
bonds: broken C1–C3, O2–C3
reaction energy: -34.5 kcal/mol

reactant: C[C:1](C#N)(C(F)=[O:3])[CH:2]=O
product: C/[C:1](C#N)=C(/F)[OH:3].[O+]#[C-:2]
bonds: broken C1–C2, C2–H4; formed O3–H4
reaction energy: +10.8 kcal/mol

reactant: C[C:1](C#[N:2])(C(=O)F)[CH:3]=O
product: C[C:1](=C=[NH:2])C(=O)F.[O+]#[C-:3]
bonds: broken C1–C3, C3–H4; formed N2–H4
reaction energy: +10.8 kcal/mol

reactant: C[C:1](C#N)([CH:2]=O)[C:3](=O)F
product: C[C:1](C#N)=[C:2]=O.O=[CH:3]F
bonds: broken C1–C3, C2–H4; formed C3–H4
reaction energy: +19.4 kcal/mol

reactant: C[C:1](C#N)(C=O)[C:2](=O)[F:3]
product: C[C:1](C#N)(C=O)[F:3].[O+]#[C-:2]
bonds: broken C1–C2, C2–F3; formed C1–F3
reaction energy: +16.4 kcal/mol

reactant: CC/C(=C/C(C)=[O:1])[CH2:2]Br
product: CCC(/C=C(/C)[OH:1])=[CH:2]/Br
bonds: broken C2–H3; formed O1–H3
reaction energy: +8.6 kcal/mol

reactant: CC(/C=[C:2](\CBr)C[CH3:1])=[O:3]
product: C/C(=C/[C:2]1(CBr)C[CH2:1]1)[OH:3]
bonds: broken C1–H4; formed C1–C2, O3–H4
reaction energy: +15.8 kcal/mol

reactant: CC(/C=C(\CBr)[CH2:1]C)=[O:2]
product: C/C(=C/C(CBr)=[CH:1]\C)[OH:2]
bonds: broken C1–H3; formed O2–H3
reaction energy: +7.4 kcal/mol

reactant: CC/[C:1](CBr)=[CH:2]/C(=O)[CH3:3]
product: CC[C@H:1](CBr)[C@H:2]1C(=O)[CH2:3]1
bonds: broken C3–H4; formed C1–H4, C2–C3
reaction energy: +27.6 kcal/mol

reactant: CC/C(=C/[C:1](=O)[CH3:2])[CH2:3]Br
product: CC/C(C=[C:1]=O)=[CH:3]\Br.[CH4:2]
bonds: broken C1–C2, C3–H4; formed C2–H4
reaction energy: +25.1 kcal/mol